Addition, calculated (electronic energies, gas phase; relative to separate molecules; closed-shell steps only)

barrier, reaction energy in kcal/mol
C/C(Cl)=N/CN.CC=C=CCS>>C/C=C\[C@H](CS)[C@@](C)(Cl)/N=C/N  37.4 ± 0.8  -40.0 ± 0.8
C=CC1COC1.OCC[SiH3]>>[SiH3]CCOCCC1COC1  55.6 ± 0.7  -17.7 ± 0.7
C=C(CCl)PC.COC(C)C#N>>CO[C@](C)(C#N)[C@](C)(CCl)PC  80.8 ± 0.8  -21.1 ± 0.8
C=C(CCl)PC.COC(C)C#N>>CP[C@](C)(CCl)CO[C@@H](C)C#N  90.7 ± 0.9  -25.9 ± 0.8
C1=C(C2=NC2)N1.O=CC1NP1O>>O=C[C@H]1N([C@@H]2[NH2+]/C2=C2\C[N-]2)P1O  31.9 ± 0.9  -22.4 ± 0.8
C=NC(O)=S.F[C@H](Cl)[C@H]1C=N1>>O/C(S)=N/CC1=N[C@H]1[C@H](F)Cl  23.6 ± 0.8  -24.8 ± 0.8
C1=CSCCC1.Cl/C(Br)=C1/CP1>>Cl[C@@](Br)([C@H]1C=CCCS1)[C@@H]1CP1  32.7 ± 0.9  -31.9 ± 0.8
NC/C=C/NO.NC1OC=C1O>>NC[C@H](/C=N/O)[C@]1(O)CO[C@H]1N  24.0 ± 0.9  -47.2 ± 0.8
C=C(Cl)C(C)Cl.CC(=N)C(P)S>>CC(=N)[C@H](S)P[C@](C)(Cl)[C@H](C)Cl  39.1 ± 2.2  -27.8 ± 0.8
C/C=N/CSN.O=C=C1CNN1>>C=CN(CSN)C1(C=O)CNN1  43.3 ± 2.2  -31.1 ± 0.9